Calculated reactions (gas phase, electronic energies; relative to separate molecules)

From C[S+](O)CC(C)(O)O
1. C=[S+]C.CC(=O)O.O; Ea = 40 ± 1 kcal/mol
2. C/[S+]=C/C(C)(O)O.O; Ea = 68 ± 1 kcal/mol  (loss of water)
3. C=C(O)C[S+](C)O.O; Ea = 79 ± 1 kcal/mol  (loss of water)


From C#C/C(N)=N\CC
1. C=C=C(N)/N=C/C; Ea = 37 ± 1 kcal/mol  ([1,5] hydrogen shift)
2. C=C=C(N)/N=C\C; Ea = 38 ± 1 kcal/mol  ([1,5] hydrogen shift)
3. C#CC(=N)N.C=C; Ea = 71 ± 1 kcal/mol  (loss of ethylene)
4. C=NC(N)=C=CC; Ea = 73 ± 1 kcal/mol  ([1,5] shift of a group)
5. C#C.CCN=C=N; Ea = 74 ± 1 kcal/mol  (loss of acetylene)


From C#CC1(C)CC1.C=C(N)CO
1. C=C(C/C(N)=C\O)C1(C)CC1; Ea = 35 ± 1 kcal/mol  (addition)
2. C=C(N)CO/C=C/C1(C)CC1; Ea = 55 ± 1 kcal/mol  (addition)


From CP1#CC=CO1.O=C1CN1
1. CP1OC=CC1N1CC1=O; Ea = -1 ± 1 kcal/mol  (addition)
2. CP1NCC(=O)/C1=C/C=O; Ea = 1 ± 1 kcal/mol


From C[SiH2]C(C)(ON)OC1CNC1
1. C[C@@H](ON)[Si@H](C)OC1CNC1; Ea = 39 ± 1 kcal/mol
2. C/[SiH]=C(/C)OC1CNC1.NO; Ea = 72 ± 1 kcal/mol
3. C[SiH2]C(C)(ON)O[C-]1C[NH2+]C1; Ea = 77 ± 1 kcal/mol  (hydrogen shift)


From C#CC1(N)C=CCC1
1. C=C1[C@@H]2C=CC[C@]12N; Ea = 52 ± 1 kcal/mol
2. C#C.NC1=CC=CC1; Ea = 56 ± 1 kcal/mol  (loss of acetylene)
3. C#CC1=CC=CC1.N; Ea = 66 ± 1 kcal/mol  (loss of ammonia)
4. C#C[C@@]12CCC[C@@H]1N2; Ea = 78 ± 1 kcal/mol
5. C#CC(=N)/C=C\CC; Ea = 101 ± 1 kcal/mol


From CC1=CP(S)CCC1CO
1. C=C(C)C(CO)CCP=S; Ea = 51 ± 1 kcal/mol
2. C[C@@H]1[C@@H](CO)CCP2S[C@@H]12; Ea = 52 ± 1 kcal/mol
3. C=C.CC(/C=P/S)=C\CO; Ea = 59 ± 1 kcal/mol  (retro-[4+2] cycloaddition)
4. C=CC(CO)/C(C)=C\PS; Ea = 61 ± 1 kcal/mol
5. C[C@@H]1[C@@H]2CCP(OC2)[C@@H]1S; Ea = 67 ± 1 kcal/mol
6. C[C@@]12CP(S)CC[C@@H]1[C@H]2O; Ea = 71 ± 1 kcal/mol
7. C=O.CC1=CP(S)CCC1; Ea = 91 ± 1 kcal/mol  (loss of formaldehyde)


From N=C1CC(=O)C1S
1. C=C=N.O=C=CS; Ea = 47 ± 1 kcal/mol  (retro-[2+2] cycloaddition)
2. [NH+]#CC/C([O-])=C\S; Ea = 51 ± 2 kcal/mol  (ring opening)
3. N[C@@]12CC(=O)[C@@H]1S2; Ea = 58 ± 1 kcal/mol
4. N=C1C=C(O)C1S; Ea = 76 ± 1 kcal/mol